Calculated relative energies of isomers, kJ/mol (gas phase, electronic energies; best shapes found; from a machine-learned potential, ±2 kJ/mol)

C[C@@H](O)NS[C@@H](C)Br < C[C@@H](Br)S[C@@H](C)NO < C[C@@H](Br)S[C@@H](C)[NH2+][O-]
0, 118, 201

C=C=C/C(=N/C)NC < C#CC/C(=N/C)NC ≈ C#CC=C(NC)NC < CNC1C=C=CCN1 < C#C/C=C(/[N-]C)[NH2+]C
0, 5, 5, 83, 131